[R]C=CC=C with silane (addition): calculated barriers against R (gas phase, electronic energies; relative to separate molecules; closed-shell steps only; lowest routes found)

R = amino: C=C/C=C/N.[SiH4] → C=CC([SiH3])CN

| R | barrier (kcal/mol) | reaction energy (kcal/mol) |
|---|---|---|
| amino | 53.5 ± 0.5 | -20.1 ± 0.4 |
| cyclobutyl | 56.0 ± 0.6 | -23.9 ± 0.6 |
| phenoxy | 58.0 ± 0.8 | -24.8 ± 0.8 |
| fluoro | 59.2 ± 0.4 | -26.0 ± 0.4 |
| oxiranyl | 60.2 ± 0.6 | -24.0 ± 0.6 |
| 2-furyl | 62.0 ± 0.7 | -21.3 ± 0.7 |